Addition, calculated (gas phase, no zero-point energy; relative to separate molecules; closed-shell steps only)

reaction energy, barrier in kcal/mol
CC(=O)O.CC=C=O>>CCC(=O)OC(C)=O  -27 ± 1  13 ± 1
C=[N+]=[N-].CC=C=O>>C=[N+]=N/C([O-])=C\C  15 ± 2  20 ± 1
N.N#CCC=C=O>>N#CC/C=C(/N)O  -18 ± 1  21 ± 1
C=CO.O=C=CCO>>O=CCC(=O)CCO  -37 ± 1  21 ± 1
CNOC1C=N1.FC1C=C1S>>CNO[C@H]1CN1[C@H]1C(=S)[C@@H]1F  -26 ± 1  27 ± 1
CB(S)C=O.OC1=CCC=C1>>C[B-](S)(C#[O+])C1C=C(O)CC1  -26 ± 1  32 ± 1
CC(=C=O)C#N.NN>>CC(C#N)C(=O)NN  -44 ± 1  33 ± 1
BO.CC(=C=O)C=O>>BOC(O)C(C)=C=O  -2 ± 1  37 ± 1
CC(=C=O)c1ccc(Cl)cc1.F>>C/C(=C(/O)F)c1ccc(Cl)cc1  -8 ± 1  40 ± 1
CC(=O)CC=C=O.c1c[nH]cn1>>CC(=O)/C=C/C(=O)C1NC=CN1  6 ± 1  40 ± 1
CC(=C=O)c1cccs1.P>>CC(C(=O)P)c1cccs1  -26 ± 1  40 ± 1
CC(=C=O)C(=O)O.[SiH4]>>CC(=C=O)C(O)O[SiH3]  -19 ± 1  42 ± 1
COc1ccc(CC=C=O)cc1.P>>COc1ccc(CC(P)C=O)cc1  -26 ± 1  43 ± 1
C=CCCC=C=O.C=COC>>C=CCCC#COCCOC  19 ± 1  56 ± 1
F.O=C=CCc1cccs1>>O=C=CC[C@H]1C=C[C@H](F)S1  8 ± 1  61 ± 1